Calculated relative energies of isomers, kJ/mol (gas phase, no zero-point energy; best shapes found; machine-learned potential, ±2 kJ/mol)

N=C=NCC(=O)F  0
NC1=NC1C(=O)F  68
N=C=N/C=C(\O)F  79
NC#[N+]/C=C(\[O-])F  98
NC#[N+]/C=C(/[O-])F  101
NC1=NC/1=C(/O)F  228